Loss of propene, calculated (gas phase, no zero-point energy; products apart; closed-shell steps only; ±3 kJ/mol)

(barrier, reaction energy; kJ/mol)
- CCCBOCOC → BOCOC.C=CC: 187, 138
- CC(C)C(Cl)=C=CO → C=CC.OCC#CCl: 290, 160
- CCCN/C(C)=C(/C)O → C=CC.CC(=N)C(C)O: 249, 64
- C=C(C)[Si](N)(O)/C=N/N → C=CC.N/N=C/[Si](N)=O: 252, 152
- C=NN(C)C(C)(N)C(=C)C → C=CC.C=NN(C)C(C)=N: 367, 35
- C=CCC(C)(CN)SNO → C=C(CN)SNO.C=CC: 266, 96
- CC(C)O/C(CO)=N/N → C=CC.NNC(=O)CO: 202, 24
- CC(C)SC1CC1 → C=CC.SC1CC1: 280, 106
- CC(C)NCC#N → C=CC.N#CCN: 314, 87
- C/C(=C\Br)C(C)(C)C(C)C → C=CC.CC(C)=C(C)CBr: 250, 86